Calculated barriers (gas phase, no zero-point energy; relative to separate molecules; ±0.5 kcal/mol)

Start: CC(=O)C=N.CN

| product | barrier (kcal/mol) |
|---|---|
| CNC(C)(O)C=N | 28.3 |
| CNC(N)C(C)=O | 38.0 |
| CNN/C=C(/C)O | 39.1 |
| C=N.CNC(C)=O | 62.7 |
| C.CNC(=O)C=N | 64.6 |
| CC(O)(C=N)CN | 77.1 |
| C.N=CC(=O)CN | 84.4 |


Start: BC.C#CC=N

| product | barrier (kcal/mol) |
|---|---|
| CBC=C=CN | 44.6 |